Calculated start, saddle point and product (gas phase, no zero-point energy; machine-learned potential, ±0.5 kcal/mol)

CC(C)CC1C=N1 → [C-]#[N+]CCC(C)C

Start (Å)
C -0.3 2.1 -0.5
C -0.2 0.5 -0.5
C 0.5 -0.0 -1.7
C 0.3 0.0 0.8
C 0.2 -1.4 1.0
C -0.9 -2.1 1.7
N 0.1 -2.0 2.5
H -0.7 2.4 -1.4
H 0.8 2.5 -0.4
H -0.8 2.5 0.3
H -1.3 0.2 -0.6
H 0.5 -1.1 -1.7
H 1.6 0.3 -1.6
H 0.1 0.4 -2.6
H -0.2 0.5 1.7
H 1.4 0.3 0.9
H 0.9 -2.1 0.4
H -1.9 -2.4 1.7

Saddle point (Å), 41.3 kcal/mol above the start
C -0.3 2.0 -0.5
C -0.3 0.5 -0.5
C 0.5 -0.0 -1.6
C 0.3 0.0 0.9
C 0.3 -1.4 1.1
C -0.9 -2.1 2.1
N 0.3 -2.0 2.4
H -0.7 2.4 -1.4
H 0.7 2.4 -0.4
H -0.9 2.4 0.3
H -1.3 0.1 -0.5
H 0.5 -1.1 -1.7
H 1.6 0.3 -1.6
H 0.1 0.3 -2.6
H -0.3 0.5 1.7
H 1.3 0.4 1.0
H 0.7 -2.1 0.3
H -1.5 -1.9 1.1

Product (Å), -22.3 kcal/mol from the start
C -0.1 2.1 -0.5
C -0.2 0.6 -0.6
C 0.9 0.0 -1.5
C -0.2 -0.1 0.8
C -0.4 -1.6 0.8
C -0.5 -2.5 3.2
N -0.5 -2.1 2.1
H -0.2 2.6 -1.4
H 0.9 2.4 -0.0
H -0.9 2.5 0.2
H -1.2 0.3 -1.1
H 0.8 -1.0 -1.7
H 1.9 0.2 -1.0
H 0.9 0.6 -2.4
H -1.0 0.4 1.4
H 0.7 0.2 1.3
H 0.5 -2.1 0.3
H -1.3 -1.8 0.2

Bond lengths, start to saddle to product (Å; atoms in order): C5-C6 1.45, 1.74, 2.60; C6-H18 1.08, 1.11, 3.12; C5-H18 2.46, 1.83, 1.09